[1,3] hydrogen shift: 25 computed examples (electronic energies, gas phase; closed-shell steps only; machine-learned potential)

(barrier, reaction energy; kcal/mol)
CC1OCC=CC1=S → CC1=C(S)C=CCO1: 60.4 ± 0.6, 0.6 ± 0.6
CNOC(N)=S → CNOC(=N)S: 42.2 ± 0.4, 12.6 ± 0.4
CC1=C(O)N(C)[SiH](C)NC1=S → CC1=C(O)N(C)[SiH](C)N=C1S: 33.2 ± 0.8, 10.5 ± 0.8
O=C1OC([O-])=CC1O → O=C1CC([O-])C(=O)O1: 32.9 ± 0.4, 7.3 ± 0.3
CS(=O)CCBr → [CH2-][S+](O)CCBr: 50.0 ± 0.4, 27.7 ± 0.4
C=CC(=C=CCC)SC → C=C/C(=C\C=C\C)SC: 67.7 ± 0.6, -14.8 ± 0.6
O=C=C1NB1CF → O=C=C1[NH2+]/[B-]1=C/F: 65.6 ± 0.5, 25.6 ± 0.5
C=C1NCC=C1OCC → CCOC1=CCN=C1C: 68.5 ± 0.6, -9.7 ± 0.6
C=C1N=C(C)/C1=N/C → C=C1NC(=C)C1=NC: 80.7 ± 0.6, 4.5 ± 0.6
CCCN(N)C(C)=O → C=C([O-])[NH+](N)CCC: 74.5 ± 0.6, 37.9 ± 0.6
C=C(NN)C(C)N(C)C → C/C(=N/N)C(C)N(C)C: 59.2 ± 0.6, -9.1 ± 0.6
CC(=N)C(C)(O)CO → C=C(N)C(C)(O)CO: 71.3 ± 0.6, 4.0 ± 0.6
NC1=[NH+][C-]=C(C(=O)F)C1 → N=C1CC(C(=O)F)=[C-][NH2+]1: 66.8 ± 0.6, 18.5 ± 0.6
N=C([SiH3])PN → N/P=C(/N)[SiH3]: 41.7 ± 0.3, -4.7 ± 0.3
O=C(Cl)N=C=C=C=CS → O=C(Cl)N=C=C=CC=S: 49.6 ± 2.1, -8.7 ± 0.6
C=C(O)CC(=O)CC → CCC(=O)CC(C)=O: 60.3 ± 0.3, -9.9 ± 0.3
S=C1NCC[C@H]2CCB[C@H]12 → SC1=[NH+]CCC2CC[BH-]=C12: 40.7 ± 0.7, 2.1 ± 0.7
S=C(Cl)C1C[SiH2]1 → S/C(Cl)=C1/C[SiH2]1: 56.4 ± 0.4, 15.4 ± 0.4
CC1(C(=O)Cl)C=C(S)N1 → CC1(C(=O)Cl)C=C([S-])[NH2+]1: 41.3 ± 0.7, 8.1 ± 0.6
C[C@H]1CC[C@@](C)(F)C1=O → CC1=C(O)C(C)(F)CC1: 76.8 ± 0.6, 5.2 ± 0.6
S=C1NCC[C@H]2CCB[C@H]12 → SC1=NCC[C@H]2CCB[C@H]12: 35.6 ± 0.7, 10.1 ± 0.7
C=C=C(N)[C@H](S)[C@@H](N)CC → C=[C-]/C([NH3+])=C(/S)C(N)CC: 72.0 ± 0.7, 52.0 ± 0.7
CC1=C(O)N(C)[SiH](C)NC1=S → CC1=C([S-])N[SiH](C)[NH+](C)C1=O: 40.5 ± 0.8, 18.6 ± 0.8
CC(=O)C(C)(N)N → [CH2-]C(N)([NH3+])C(C)=O: 67.0 ± 0.5, 58.5 ± 0.5
NC(=C=S)CCl → N/C(C=S)=C\Cl: 52.3 ± 0.4, -14.9 ± 0.4